[R]OC(=O)CC(=O)O ([1,3] hydrogen shift): calculated barriers for 28 substituents R (gas phase, electronic energies; closed-shell steps only; lowest routes found; ±0.6 kcal/mol)

R = trifluoromethoxy: O=C(O)CC(=O)OOC(F)(F)F → O=C(O)/C=C(\O)OOC(F)(F)F

| R | barrier (kcal/mol) | reaction energy (kcal/mol) |
|---|---|---|
| dimethylamino | 63 | +6 |
| ethyl | 64 | +9 |
| trimethylsilyl | 65 | +7 |
| cyclobutyl | 65 | +8 |
| phenyl | 65 | +8 |
| allyl | 65 | +9 |
| methyl | 65 | +9 |
| methylthio | 65 | +8 |
| propargyl | 66 | +9 |
| fluoro | 66 | +7 |
| 2-thienyl | 66 | +9 |
| aminomethyl | 66 | +9 |
| oxiranyl | 67 | +9 |
| bromo | 67 | +10 |
| mercapto | 67 | +9 |
| methylsulfinyl | 67 | +10 |
| chloro | 68 | +10 |
| trifluoromethoxy | 68 | +8 |
| cyanomethyl | 68 | +9 |
| hydroxymethyl | 68 | +11 |
| chloromethyl | 68 | +10 |
| hydroxy | 68 | +12 |
| vinyl | 68 | +8 |
| difluoromethyl | 68 | +8 |
| carboxymethyl | 69 | +10 |
| trifluoromethyl | 69 | +7 |
| ethynyl | 69 | +7 |
| formyl | 70 | +6 |